Calculated start, saddle point and product (gas phase, electronic energies; ±0.02 eV)

CC1=CC(F)C(C)=CC1 → Cc1ccc(C)cc1.F (loss of hydrogen fluoride)

20
reactant, positions in Å
C 2.087 -1.280 1.586
C 1.028 -0.578 0.794
C 1.207 0.648 0.296
C 0.182 1.379 -0.495
F 0.758 1.743 -1.731
C -1.071 0.609 -0.768
C -2.087 1.298 -1.625
C -1.253 -0.610 -0.257
C -0.253 -1.324 0.592
H 2.395 -2.199 1.085
H 1.707 -1.562 2.570
H 2.963 -0.651 1.722
H 2.143 1.169 0.454
H -0.066 2.334 -0.021
H -1.684 1.493 -2.617
H -2.987 0.693 -1.726
H -2.365 2.261 -1.194
H -2.182 -1.130 -0.460
H -0.029 -2.302 0.151
H -0.691 -1.551 1.570

20
transition state, 2.05 eV above the reactant
C 1.917 -1.145 1.860
C 0.942 -0.481 0.948
C 1.111 0.776 0.446
C 0.227 1.166 -0.584
F 0.848 -0.294 -1.915
C -1.130 0.718 -0.604
C -2.169 1.493 -1.350
C -1.316 -0.525 -0.093
C -0.135 -1.254 0.351
H 2.334 -2.031 1.381
H 1.421 -1.472 2.774
H 2.734 -0.476 2.121
H 1.987 1.366 0.670
H 0.490 2.017 -1.197
H -1.892 1.564 -2.401
H -3.138 1.004 -1.282
H -2.271 2.506 -0.961
H -2.256 -1.046 -0.204
H 0.380 -1.184 -0.758
H -0.282 -2.259 0.725

20
product, -1.04 eV relative to the reactant
C 1.962 -1.142 1.800
C 0.902 -0.455 0.987
C 1.073 0.845 0.517
C 0.091 1.471 -0.243
F 0.967 -1.495 -2.248
C -1.097 0.816 -0.565
C -2.143 1.487 -1.408
C -1.272 -0.486 -0.094
C -0.289 -1.111 0.669
H 2.366 -2.001 1.265
H 1.557 -1.500 2.746
H 2.785 -0.465 2.019
H 1.987 1.376 0.748
H 0.252 2.481 -0.596
H -1.837 1.516 -2.454
H -3.091 0.956 -1.351
H -2.306 2.513 -1.083
H -2.186 -1.017 -0.325
H 0.530 -1.224 -1.481
H -0.451 -2.122 1.023

Bond lengths, start to saddle to product (Å; atoms in order): C4–F5 1.41, 2.07, 3.69; C9–H19 1.10, 1.22, 2.30; F5–H19 4.53, 1.53, 0.92


C=C1OC(=O)C[C@]12C[C@@H]2C → C=CCC1=C(C)OC(=O)C1

20
reactant, positions in Å
C 0.262 -1.948 -1.182
C 0.339 -1.250 -0.056
O 1.209 -1.651 0.951
C 0.936 -0.989 2.120
O 1.576 -1.169 3.108
C -0.255 -0.081 1.904
C -0.370 -0.031 0.401
C -1.540 0.563 -0.317
C -0.229 1.295 -0.327
C 0.568 1.431 -1.593
H -0.421 -1.650 -1.960
H 0.882 -2.818 -1.332
H -1.121 -0.556 2.369
H -0.089 0.879 2.385
H -2.346 0.945 0.292
H -1.847 0.087 -1.239
H -0.167 2.142 0.344
H 1.626 1.572 -1.378
H 0.472 0.546 -2.219
H 0.219 2.291 -2.166

20
transition state, 1.57 eV above the reactant
C -0.691 -0.884 -1.678
C -0.529 -1.032 -0.304
O 0.010 -2.228 0.180
C 0.340 -2.075 1.501
O 0.821 -2.959 2.141
C -0.020 -0.666 1.934
C -0.514 -0.050 0.664
C -0.725 1.405 0.446
C 0.647 1.433 -0.127
C 0.860 1.329 -1.515
H -0.528 -1.752 -2.301
H -1.462 -0.203 -2.014
H 0.856 -0.183 2.367
H -0.783 -0.722 2.714
H -0.873 1.961 1.367
H -1.497 1.650 -0.281
H 1.472 1.357 0.567
H 1.890 1.339 -1.849
H 0.365 0.141 -1.822
H 0.189 1.907 -2.145

20
product, -0.29 eV relative to the reactant
C -0.967 -1.385 -1.752
C -0.461 -1.289 -0.365
O -0.101 -2.521 0.191
C 0.355 -2.302 1.466
O 0.723 -3.191 2.171
C 0.293 -0.813 1.744
C -0.268 -0.264 0.468
C -0.537 1.186 0.217
C 0.723 1.991 0.065
C 0.998 2.741 -1.000
H -1.858 -2.010 -1.791
H -1.207 -0.399 -2.139
H 1.296 -0.452 1.982
H -0.336 -0.631 2.617
H -1.116 1.583 1.057
H -1.151 1.307 -0.676
H 1.436 1.941 0.880
H 1.916 3.306 -1.070
H -0.215 -1.840 -2.394
H 0.307 2.808 -1.830

Bond lengths, start to saddle to product (Å; atoms in order): C7–C9 1.52, 2.04, 2.50; C10–H19 1.09, 1.32, 4.94; C1–H19 2.71, 1.48, 1.09